Calculated relative energies of isomers, eV (gas phase, no zero-point energy; best shapes found)

NC(F)(C=O)CC=O  0.00
NO/C=C\C(F)=C/O  2.46 ± 0.02
O[C@H]1NO[C@H]2C[C@@]12F  2.56 ± 0.02
NO[C@H]1C[C@@]1(F)C=O  2.64 ± 0.02
NOCCC(F)=C=O  2.89 ± 0.02

C/C(=C\Cl)C(=N)C(=O)Cl  0.00
CC(=N)/C(=C/Cl)C(=O)Cl  0.08 ± 0.03
CC1=CC(Cl)(C(=O)Cl)N1  0.66 ± 0.03
CC1=N/C(=C(\O)Cl)C1Cl  1.04 ± 0.03
C[C@]12N[C@@]1(C(=O)Cl)[C@@H]2Cl  1.64 ± 0.03
CC1(C(Cl)Cl)NC1=C=O  1.88 ± 0.03

CNC/C=N/C(Cl)CO  0.00
CNN1[C@H](Cl)CO[C@H]1C  0.31 ± 0.03
C=CN(NC)C(Cl)CO  0.80 ± 0.03

N#CC(=S)CCl  0.00
[S-][N+]#C/C=C\Cl  0.88 ± 0.09
C=C=C(Cl)N=S  2.41 ± 0.09
S=NC#CCCl  2.48 ± 0.09

O=NC(=O)C#CCS  0.00
O=NC#CC(=O)CS  0.30 ± 0.09
O=NC1=C=C(CS)O1  2.94 ± 0.09

C=N/C(C)=C(/N)CF  0.00
C/N=C(C)\C(N)=C\F  0.15 ± 0.02
CC1=C(N)C(F)N1C  0.63 ± 0.02
C=N[C@]1(C)[C@@H](F)[C@H]1N  0.91 ± 0.02
C/N=C1/CC1(N)CF  1.12 ± 0.02